Computed activation energies (electronic energies, gas phase; machine-learned potential)

**CC(Cl)N=O**
- CC#[N+][O-].Cl: barrier 185 ± 1 kJ/mol  (loss of hydrogen chloride)
- C/C(Cl)=[NH+]\[O-]: barrier 210 ± 1 kJ/mol  ([1,2] hydrogen shift)
- CC1ON1Cl: barrier 256 ± 1 kJ/mol
- C/C(Cl)=N\O: barrier 270 ± 1 kJ/mol  ([1,3] hydrogen shift)
- C=CN=O.Cl: barrier 276 ± 8 kJ/mol  (loss of hydrogen chloride)
- O=NCCCl: barrier 357 ± 2 kJ/mol

**C=CC(CN(C)C)N=O**
- C=CC(C=[N+](C)C)N[O-]: barrier 173 ± 3 kJ/mol  ([1,3] hydrogen shift)
- C=C/C(CN(C)C)=[NH+]\[O-]: barrier 176 ± 3 kJ/mol  ([1,2] hydrogen shift)
- C#C.CN(C)C/C=N/O: barrier 239 ± 3 kJ/mol  (loss of acetylene)

**CP(C)C(CC(F)F)N=O**
- C=PC.O/N=C/CC(F)F: barrier 140 ± 3 kJ/mol
- C=PC.O/N=C\CC(F)F: barrier 173 ± 3 kJ/mol
- CP(C)O/N=C/CC(F)F: barrier 190 ± 3 kJ/mol  ([1,3] shift of a group)
- CP(C)/C(CC(F)F)=N\O: barrier 242 ± 3 kJ/mol  ([1,3] hydrogen shift)
- CP(C)C(/C=C\F)N=O.F: barrier 307 ± 3 kJ/mol  (loss of hydrogen fluoride)
- CC(CC(F)F)P(C)N=O: barrier 333 ± 9 kJ/mol